Computed reactions, easiest found (gas phase, no zero-point energy; reactants and products apart; closed-shell steps only; from a machine-learned potential, ±0.04 eV)

Reactions of C[Si](C)(Cl)CBr.O=CO

| product | barrier (eV) | reaction energy (eV) |
|---|---|---|
| C[C@@H](O)O[Si@@](C)(Cl)CBr | 2.48 | -1.07 |
| C[C@@H](O)O[Si@](C)(Cl)CBr | 2.78 | -1.04 |
| C[Si](Cl)(CBr)CC(O)O | 3.52 | -0.01 |


Reactions of C[Si](C)(Cl)Cc1cccs1.O=CO

| product | barrier (eV) | reaction energy (eV) |
|---|---|---|
| C[Si](C)(Cl)CC1(OC=O)CC=CS1 | 1.72 | 0.40 |
| C[Si](C)(Cl)C[C@@H]1SC=C[C@H]1OC=O | 1.79 | 0.27 |
| C.C[Si](Cl)(Cc1cccs1)OC=O | 2.35 | -1.00 |
| C[C@@H](O)O[Si@](C)(Cl)Cc1cccs1 | 2.67 | -1.09 |